Isomers by computed energy, kJ/mol (gas phase, electronic energies; best shapes found; machine-learned potential)

C[C@@H](Cl)[Si@@](C)(N)O < C[C@@H](Cl)[Si@@H](C)ON < CC(Cl)[Si-](C)O[NH3+]
0, 316 ± 2, 564 ± 2

---

CN/N=C(/F)C=C=C=C=S < C#CC#CS/C(F)=N\NC < C#CC1=[C-]SC(F)=N[NH+]1C < C#C/C=[C-]/[S+]=C(F)\N=N\C
0, 75 ± 3, 139 ± 3, 242 ± 9

---

CC1(C)ON=C(O)C1=S < CC1(C)ONC(=O)C1=S < C=C(C)C(=S)C(=O)NO < CC1(C)ON2C(=O)C21S
0, 15 ± 3, 40 ± 3, 221 ± 3

---

CBC(C)(C=O)B(O)O < BC(C)(B(O)O)C(C)=O < BCC(C)(C=O)B(O)O < C[BH2-]C(C)(C#[O+])B(O)O
0, 38 ± 3, 52 ± 3, 63 ± 3

---

C#COC1=C(C)C(N)CC1=O < C#COC1=C(O)CC(N)C1=C < C#CO[C@@H]1C(=O)C[C@H]2N[C@@]12C < C#COC1=C(C)C(N)C=C1O < C#CO/C(C(C)=O)=C(\C)C=N < C#CO/C(C(=C)O)=C(\C)C=N < C#CO[C@@]12C(=O)C[C@]1(N)[C@H]2C
0, 48 ± 3, 59 ± 3, 64 ± 3, 69 ± 3, 105 ± 3, 133 ± 3

---

CCC1=C(C)CCS1 < C/C=C(/C)C(=S)CC < C=CC(C)C(=S)CC < CCC(=S)C1(C)CC1 < CC=C=C(C)CCS
0, 70 ± 2, 82 ± 2, 94 ± 2, 134 ± 2